Calculated reactions, lowest barriers found (gas phase, no zero-point energy; reactants and products apart; closed-shell steps only; machine-learned potential)

reaction, barrier, reaction energy (kcal/mol)
C=C1CCOC1F -> FCC1=COCC1 | 57.1 ± 0.5 | 5.2 ± 0.5
C=C1CCOC1F -> F[C@]12CCO[C@H]1C2 | 58.5 ± 0.5 | 19.7 ± 0.5
C=C1CCOC1F -> C=C(C=O)CCF | 77.9 ± 0.5 | 1.8 ± 0.5
C=C1CCOC1F -> C/C(=C\F)CC=O | 82.9 ± 2.1 | 4.7 ± 0.5
C=C1CCOC1F -> C=CC(=C)C(O)F | 84.3 ± 0.5 | 6.1 ± 0.5
C=C1CCOC1F -> C/C(=C/F)CC=O | 84.6 ± 0.6 | 4.4 ± 0.5
C=N[C@H](O)[C@](C)(F)Br -> Br.C=NC(O)C(=C)F | 46.1 ± 0.6 | 24.4 ± 0.6
C=N[C@H](O)[C@](C)(F)Br -> C=NC(O)C(=C)Br.F | 60.7 ± 0.6 | 17.9 ± 0.6
C=N[C@H](O)[C@](C)(F)Br -> C/N=C\O.C=C(F)Br | 63.4 ± 0.6 | 25.1 ± 0.6
C=N[C@H](O)[C@](C)(F)Br -> C=N/C(O)=C(\C)Br.F | 68.3 ± 0.6 | 7.8 ± 0.6
OC12CCN1SC=C2CCl -> O=C1CCNSC=C1CCl | 43.9 ± 0.7 | -12.5 ± 0.7
OC12CCN1SC=C2CCl -> CCn1scc(CCl)c1=O | 57.3 ± 0.7 | -30.7 ± 0.7
OC12CCN1SC=C2CCl -> O=C1CCN1S/C=C/CCl | 67.2 ± 0.8 | -3.3 ± 0.8
OC12CCN1SC=C2CCl -> O[C@]1([C@H](C=S)CCl)CC=N1 | 70.8 ± 2.1 | 13.9 ± 0.7
O=[N+]([O-])C/C(=N/O)c1ccccc1 -> O=NOC/C(=N/O)c1ccccc1 | 63.4 ± 0.9 | 1.6 ± 0.9
O=[N+]([O-])C/C(=N/O)c1ccccc1 -> C=C(N=O)c1ccccc1.O=NO | 65.7 ± 0.9 | 30.4 ± 0.9
CC(C)(O)NSN -> CC(C)(N)O.N=S | 51.5 ± 0.5 | 37.0 ± 0.5
CC(C)(O)NSN -> CC(C)=NSN.O | 59.8 ± 0.5 | 11.3 ± 0.5
CC(C)(O)NSN -> C=C(C)NSN.O | 64.6 ± 0.5 | 16.9 ± 0.5
CC(C)(O)NSN -> C.C/C(O)=N/SN | 93.0 ± 0.5 | 7.7 ± 0.5
C=CCP(C)Br.N/C(S)=C/CF -> C[C@H](CP(C)Br)[C@@H](CF)C(N)=S | 18.9 ± 0.8 | -38.4 ± 0.8
C=CCP(C)Br.N/C(S)=C/CF -> CP(Br)CCCC(CF)C(=N)S | 28.1 ± 0.9 | -27.7 ± 0.8
C=CCP(C)Br.N/C(S)=C/CF -> CP(Br)CCCC(N)(S)/C=C\F | 45.5 ± 0.8 | -17.4 ± 0.8
C=CCP(C)Br.N/C(S)=C/CF -> CC(CP(C)Br)N/C(S)=C/CF | 57.1 ± 0.8 | -21.5 ± 0.8
CC(=O)C/C(=N/O)C1CO1 -> CC(=O)C/C(=C/CO)N=O | 35.9 ± 0.7 | 3.7 ± 0.7
CCC1=CCNC1(C)F -> CCC1=CCN=C1C.F | 31.4 ± 0.6 | 6.0 ± 0.6
CCC1=CCNC1(C)F -> CCC1=C[CH-][NH2+]C1(C)F | 77.0 ± 0.7 | 53.1 ± 0.6
CCC1=CCNC1(C)F -> C.CCC1=CCN=C1F | 102.9 ± 0.6 | 12.3 ± 0.6